Calculated start, saddle point and product (gas phase, electronic energies; machine-learned potential, ±5 kJ/mol)

CC1=C(O)C1ON → CC1=CC1O.N=O

14
reactant, positions in Å
C 0.624 0.606 1.847
C 0.522 0.229 0.420
C 0.721 -0.588 -0.576
O 1.178 -1.787 -0.969
C 0.112 0.687 -0.951
O -1.250 0.827 -1.359
N -2.138 -0.092 -0.752
H -0.361 0.822 2.260
H 1.227 1.507 1.960
H 1.076 -0.192 2.429
H 1.128 -1.828 -1.928
H 0.642 1.468 -1.490
H -2.011 0.001 0.254
H -1.799 -1.026 -0.980

14
transition state, 206 kJ/mol above the reactant
C 0.730 0.850 1.918
C 0.467 0.389 0.544
C 0.157 -0.686 -0.290
O 0.795 -1.897 -0.386
C 0.398 0.683 -0.771
O -1.486 1.018 -1.325
N -2.033 -0.143 -1.158
H -0.212 0.890 2.466
H 1.175 1.841 1.922
H 1.385 0.151 2.435
H 0.503 -2.328 -1.192
H 0.849 1.327 -1.501
H -1.159 -0.784 -0.456
H -1.897 -0.677 -2.042

14
product, 98 kJ/mol relative to the reactant
C 0.882 0.411 1.521
C 0.554 -0.025 0.149
C 0.102 -1.166 -0.668
O 0.992 -2.258 -0.781
C 0.514 0.184 -1.136
O -2.342 2.738 -0.261
N -2.652 1.606 0.036
H -0.007 0.381 2.152
H 1.285 1.420 1.526
H 1.612 -0.269 1.958
H 0.776 -2.736 -1.583
H 0.703 0.833 -1.973
H -0.939 -1.480 -0.677
H -1.806 0.997 -0.101

Bond lengths, start to saddle to product (Å; atoms in order): C5–O6 1.43, 1.99, 3.93; N7–H13 1.02, 1.29, 3.60; C3–H13 2.92, 1.33, 1.09